Computed reactions, easiest found (gas phase, electronic energies; products apart; closed-shell steps only; machine-learned potential)

{
  "reactant": "C=C(O)C[C@H]1O[C@H]1C",
  "reactions_kj_mol": [
    {
      "product": "C=C(O)CC(=O)CC",
      "reaction_energy": -114,
      "barrier": 266,
      "error": 9
    },
    {
      "product": "C=C(O)CCC(C)=O",
      "reaction_energy": -119,
      "barrier": 270,
      "error": 9
    }
  ]
}

---

{
  "reactant": "C#CC(C)(Cl)CO",
  "reactions_kj_mol": [
    {
      "product": "C=C=C(C)Cl.C=O",
      "reaction_energy": 84,
      "barrier": 202,
      "error": 2,
      "type": "loss of formaldehyde"
    },
    {
      "product": "C#C/C(C)=C/O.Cl",
      "reaction_energy": 50,
      "barrier": 228,
      "error": 2,
      "type": "loss of hydrogen chloride"
    },
    {
      "product": "CC(=C=CCl)CO",
      "reaction_energy": 4,
      "barrier": 235,
      "error": 2,
      "type": "[1,3] shift of a group"
    },
    {
      "product": "C#CC(=C)CO.Cl",
      "reaction_energy": 75,
      "barrier": 237,
      "error": 2,
      "type": "loss of hydrogen chloride"
    },
    {
      "product": "C#CC(C)(O)CCl",
      "reaction_energy": -6,
      "barrier": 255,
      "error": 2
    },
    {
      "product": "CC1(CO)C=C1Cl",
      "reaction_energy": 88,
      "barrier": 280,
      "error": 9
    },
    {
      "product": "C=C1OCC1(C)Cl",
      "reaction_energy": -34,
      "barrier": 325,
      "error": 2
    },
    {
      "product": "C#CC(C)Cl.C=O",
      "reaction_energy": 94,
      "barrier": 405,
      "error": 2,
      "type": "loss of formaldehyde"
    }
  ]
}

---

{
  "reactant": "C=C=NOC=C",
  "reactions_kj_mol": [
    {
      "product": "N#CCCC=O",
      "reaction_energy": -326,
      "barrier": 42,
      "error": 2,
      "type": "[3,3] sigmatropic shift"
    },
    {
      "product": "C=COCC#N",
      "reaction_energy": -232,
      "barrier": 58,
      "error": 9,
      "type": "[1,3] shift of a group"
    }
  ]
}

---

{
  "reactant": "FC(F)(F)O[C@H]1N[C@H]1CCl",
  "reactions_kj_mol": [
    {
      "product": "ClCC1C=N1.OC(F)(F)F",
      "reaction_energy": 95,
      "barrier": 231,
      "error": 3
    },
    {
      "product": "FC(F)(F)O/C=N/CCCl",
      "reaction_energy": -62,
      "barrier": 268,
      "error": 3
    }
  ]
}

---

{
  "reactant": "N#CC[C@H]1N[C@@H]1OC(F)(F)F",
  "reactions_kj_mol": [
    {
      "product": "N#CCC(C=N)OC(F)(F)F",
      "reaction_energy": -57,
      "barrier": 267,
      "error": 3
    },
    {
      "product": "C=C=N.FC(F)(F)OC1C=N1",
      "reaction_energy": 235,
      "barrier": 269,
      "error": 3
    },
    {
      "product": "FC(F)(F)O[C@@H]1[C@H]2C[C]NN21",
      "reaction_energy": 225,
      "barrier": 327,
      "error": 3
    },
    {
      "product": "FC(F)(F)O[C@]12N[C]C[C@H]1N2",
      "reaction_energy": 166,
      "barrier": 385,
      "error": 3
    },
    {
      "product": "N=C=C[C@H]1N[C@@H]1OC(F)(F)F",
      "reaction_energy": 106,
      "barrier": 391,
      "error": 3
    }
  ]
}

---

{
  "reactant": "C=N[C@H](OC)[C@H](C)CS",
  "reactions_kj_mol": [
    {
      "product": "CO[C@H]1NCSC[C@H]1C",
      "reaction_energy": -75,
      "barrier": 149,
      "error": 3
    },
    {
      "product": "C/N=C/C(C)CS.C=O",
      "reaction_energy": 39,
      "barrier": 201,
      "error": 3,
      "type": "loss of formaldehyde"
    }
  ]
}

---

{
  "reactant": "CC/C=C1/CC1=O",
  "reactions_kj_mol": [
    {
      "product": "CCC#CC(C)=O",
      "reaction_energy": -86,
      "barrier": 261,
      "error": 8
    },
    {
      "product": "OC1=C(C2CC2)C1",
      "reaction_energy": 84,
      "barrier": 280,
      "error": 1
    },
    {
      "product": "C=CC1=C(OC)C1",
      "reaction_energy": 86,
      "barrier": 330,
      "error": 9,
      "type": "[1,5] shift of a group"
    }
  ]
}

---

{
  "reactant": "N[C@H]1NCC[C@]1(O)C(=O)Cl",
  "reactions_kj_mol": [
    {
      "product": "N=CC(O)(CCN)C(=O)Cl",
      "reaction_energy": 45,
      "barrier": 239,
      "error": 3
    },
    {
      "product": "N.O=C(Cl)C1(O)C=NCC1",
      "reaction_energy": 53,
      "barrier": 245,
      "error": 3,
      "type": "loss of ammonia"
    }
  ]
}